Computed activation energies (electronic energies, gas phase; closed-shell steps only; ±0.7 kcal/mol)

N#CC(Cl)CCCC(=O)O
  Cl.N#C/C=C/CCC(=O)O   activation energy 62.6 kcal/mol  (loss of hydrogen chloride)
  OC1(O)CCCC(Cl)=C=N1   activation energy 66.0 kcal/mol
  N=C1OC(O)=CCCC1Cl   activation energy 74.9 kcal/mol
  N#CC(Cl)CCC=C(O)O   activation energy 75.1 kcal/mol  ([1,3] hydrogen shift)
  CCCC(Cl)C#N.O=C=O   activation energy 79.6 kcal/mol  (loss of carbon dioxide)
  N#CC(Cl)CCC=C=O.O   activation energy 79.7 kcal/mol  (loss of water)
  N#CC(CCl)CCC(=O)O   activation energy 86.1 kcal/mol